Lowest calculated barriers found (gas phase, no zero-point energy; products apart; machine-learned potential)

reactant: CC(=O)CCN(C)[N+](=O)[O-]
product: C=NCCC(C)=O.O=NO
barrier: 51.4 ± 0.7 kcal/mol
reaction energy: +4.4 ± 0.7 kcal/mol

reactant: CC(=O)CCN(C)[N+](=O)[O-]
product: C/N=C\CC(C)=O.O=NO
barrier: 55.8 ± 0.7 kcal/mol
reaction energy: +6.1 ± 0.7 kcal/mol

reactant: CC(=O)CCN(C)[N+](=O)[O-]
product: C/N=[N+](\[O-])OCCC(C)=O
barrier: 68.2 ± 0.7 kcal/mol
reaction energy: +12.4 ± 0.7 kcal/mol

reactant: CC(=O)CCN(C)[N+](=O)[O-]
product: CO/[N+]([O-])=N/CCC(C)=O
barrier: 69.6 ± 0.7 kcal/mol
reaction energy: +12.9 ± 0.7 kcal/mol

reactant: CC(=O)CCN(C)[N+](=O)[O-]
product: C/N=[N+](\[O-])OC(C)=O.C=C
barrier: 69.8 ± 0.7 kcal/mol
reaction energy: +27.2 ± 0.7 kcal/mol

reactant: CC(=O)CCN(C)[N+](=O)[O-]
product: C/C(CCN(C)N=O)=[O+]/[O-]
barrier: 91.8 ± 0.8 kcal/mol
reaction energy: +62.5 ± 0.7 kcal/mol


reactant: CN(CF)[N+](=O)[O-]
product: C=NCF.O=NO
barrier: 50.9 ± 0.5 kcal/mol
reaction energy: +3.5 ± 0.5 kcal/mol

reactant: CN(CF)[N+](=O)[O-]
product: C/N=C\F.O=NO
barrier: 53.4 ± 0.6 kcal/mol
reaction energy: -2.1 ± 0.5 kcal/mol

reactant: CN(CF)[N+](=O)[O-]
product: C/N=C/F.O=NO
barrier: 55.7 ± 0.6 kcal/mol
reaction energy: -1.3 ± 0.5 kcal/mol

reactant: CN(CF)[N+](=O)[O-]
product: C=NC.O=[N+]([O-])F
barrier: 65.0 ± 0.5 kcal/mol
reaction energy: +43.7 ± 0.5 kcal/mol

reactant: CN(CF)[N+](=O)[O-]
product: C/N=[N+](\[O-])OCF
barrier: 71.0 ± 0.5 kcal/mol
reaction energy: +10.8 ± 0.5 kcal/mol

reactant: CN(CF)[N+](=O)[O-]
product: CO/[N+]([O-])=N/CF
barrier: 71.7 ± 0.5 kcal/mol
reaction energy: +15.8 ± 0.5 kcal/mol


reactant: CN(C[N+](=O)[O-])[N+](=O)[O-]
product: C=NC[N+](=O)[O-].O=NO
barrier: 52.5 ± 0.6 kcal/mol
reaction energy: +5.3 ± 0.6 kcal/mol

reactant: CN(C[N+](=O)[O-])[N+](=O)[O-]
product: C/N=C\[N+](=O)[O-].O=NO
barrier: 53.1 ± 0.6 kcal/mol
reaction energy: +6.8 ± 0.6 kcal/mol

reactant: CN(C[N+](=O)[O-])[N+](=O)[O-]
product: CN(CON=O)[N+](=O)[O-]
barrier: 53.7 ± 0.6 kcal/mol
reaction energy: -0.1 ± 0.6 kcal/mol

reactant: CN(C[N+](=O)[O-])[N+](=O)[O-]
product: C=NC.O=NO[N+](=O)[O-]
barrier: 56.8 ± 0.6 kcal/mol
reaction energy: +38.2 ± 0.6 kcal/mol

reactant: CN(C[N+](=O)[O-])[N+](=O)[O-]
product: O=[N+]([O-])N1CON(O)C1
barrier: 60.7 ± 2.1 kcal/mol
reaction energy: +7.4 ± 0.6 kcal/mol